Calculated relative energies of isomers, kcal/mol (gas phase, no zero-point energy; best shapes found; machine-learned potential)

| isomer | energy |
|---|---|
| CC(=O)OCOCOCCl | 0.0 |
| C[C@@]1(O)OCO[C@@H]1OCCl | 3.0 ± 0.7 |
| C=C(O)OCOCOCCl | 27.9 ± 0.7 |

---

| isomer | energy |
|---|---|
| O=C1CCP=C1S | 0.0 |
| OC1=CCPC1=S | 7.5 ± 0.5 |
| O=C1CCPC1=S | 14.0 ± 0.5 |
| CC/P=C1/SC1=O | 32.0 ± 0.5 |
| O=C(C=S)CC=P | 36.3 ± 0.5 |

---

| isomer | energy |
|---|---|
| O=CC1=CCCCC1 | 0.0 |
| C=CC1=COCCC1 | 17.6 ± 0.3 |
| C=CC1=COC(C)C1 | 17.8 ± 0.3 |
| C=CCC/C=C/C=O | 24.9 ± 0.3 |
| C=CCC/C=C\C=O | 27.5 ± 0.3 |
| C=CCC(C=C)C=O | 29.6 ± 0.3 |
| C=CCC1=CCOC1 | 29.9 ± 0.3 |

---

| isomer | energy |
|---|---|
| N[C@@]1(NC=O)CO[C@@H]1S | 0.0 |
| NC(C=S)(CO)/N=C/O | 1.5 ± 0.6 |
| N/C(COC=S)=N/CO | 3.4 ± 0.6 |
| N[C@@]1(/N=C/O)CO[C@@H]1S | 11.2 ± 0.6 |
| N[C-](COC=S)/[NH+]=C/O | 45.4 ± 0.6 |

---

| isomer | energy |
|---|---|
| CP[C@@H]1C(NCS)=CS[C@H]1C | 0.0 |
| CC[C@@]1(PC)SCN[C@@H]1C=S | 7.1 ± 0.8 |
| C/C=C(/PC)C(C=S)NCS | 24.9 ± 0.8 |
| C/C=C(/PC)C(C=S)[NH2+]C[S-] | 42.7 ± 0.8 |

---

| isomer | energy |
|---|---|
| CC(=O)NC(C=O)/C=C\OC(C)=O | 0.0 |
| CC(=O)O/C=C\[C@@H]1N=C(C)O[C@@H]1O | 3.5 ± 0.9 |
| CC(=O)O/C=C\C(C=O)/N=C(/C)O | 11.9 ± 0.9 |